[1,5] hydrogen shift: 6 computed examples (electronic energies, gas phase; closed-shell steps only)

barrier in kcal/mol
CC/C(O)=C(C)\C=C/O | CCC(O)/C(C)=C\C=O | 28.5 ± 0.4
CC1=C(/C(N)=C\O)C1 | CC1=CC/1=C(/N)CO | 66.4 ± 0.6
BC/C=C\C=C\CCC | BCC/C=C/C=C/CC | 92.0 ± 0.6
CC=C=C1C=CC1 | CC#CC1=CCC1 | 77.5 ± 0.3
OC1C=C=NC=C1 | OC1C#CN=CC1 | 59.2 ± 0.5
C=C=C/N=C1\CCCO1 | C=C/C=N\C1=CCCO1 | 33.4 ± 0.6